Calculated reactions, lowest barriers found (gas phase, no zero-point energy; reactants and products apart; closed-shell steps only; machine-learned potential, ±0.6 kcal/mol)

**C=P(C)(C)C.CC(=N)c1cccs1**
  CC1(c2cccs2)NCP1(C)(C)C   energy change +3 kcal/mol, activation energy 38 kcal/mol  ([2+2] cycloaddition)
**C#N.N=CCCl**
  N=CN/C=C/Cl   energy change -12 kcal/mol, activation energy 41 kcal/mol  (addition)
  N=C/N=C/CCl   energy change -9 kcal/mol, activation energy 52 kcal/mol  (addition)
  C=NN/C=C/Cl   energy change +17 kcal/mol, activation energy 56 kcal/mol  (addition)
  ClC1CN=CN1   energy change -27 kcal/mol, activation energy 62 kcal/mol
  C=CN/N=C\Cl   energy change +9 kcal/mol, activation energy 72 kcal/mol
**C=P.N=CCc1ccncc1**
  N=CCC1=C[C@@H]2N=C[C@H]1CP2   energy change -13 kcal/mol, activation energy 16 kcal/mol  ([4+2] cycloaddition)
  CPN/C=C/c1ccncc1   energy change -36 kcal/mol, activation energy 21 kcal/mol  (addition)
  N=CCC12C=CN(C=C1)PC2   energy change 0 kcal/mol, activation energy 28 kcal/mol  ([4+2] cycloaddition)
  CP/N=C\Cc1ccncc1   energy change -31 kcal/mol, activation energy 28 kcal/mol  (addition)
**CCCC(C)(N=O)C(=O)CC**
  CC=C=O.CCC/C(C)=N\O   energy change +10 kcal/mol, activation energy 46 kcal/mol
  C=CC.CC/C(O)=C(/C)N=O   energy change +25 kcal/mol, activation energy 61 kcal/mol  (loss of propene)
**CC(=N)NC(C)=O.CP(C)C**
  CC(=N)N.CC(=O)CP(C)C   energy change +8 kcal/mol, activation energy 91 kcal/mol
**COCC(=N)NC(C)=O**
  CC(=N)O.COCC#N   energy change +23 kcal/mol, activation energy 38 kcal/mol
  C=C([O-])/[NH+]=C(\N)COC   energy change +28 kcal/mol, activation energy 39 kcal/mol  ([1,5] hydrogen shift)
  COCC(=N)/N=C(\C)O   energy change +12 kcal/mol, activation energy 43 kcal/mol  ([1,3] hydrogen shift)
  CC(=N)O.COC=C=N   energy change +52 kcal/mol, activation energy 69 kcal/mol
  C=C(O)NC(=N)COC   energy change +23 kcal/mol, activation energy 75 kcal/mol  ([1,3] hydrogen shift)
  C.COCC(=N)N=C=O   energy change +18 kcal/mol, activation energy 89 kcal/mol  (loss of methane)